Calculated relative energies of isomers, kcal/mol (gas phase, no zero-point energy; best shapes found; machine-learned potential, ±0.8 kcal/mol)

CC1(F)CSOCCO1  0.0
CC1(F)CCOSCO1  1.4
CC1(OF)CCOSC1  72.7

O=CC(Cc1cccs1)OC(F)(F)F  0.0
C=C1SC=CC1O/C=C/OC(F)(F)F  39.7
O=CC(CC#CCC=S)OC(F)(F)F  52.5